Calculated reactions, lowest barriers found (electronic energies, gas phase; reactants and products apart; closed-shell steps only; from a machine-learned potential)

NC1=COCC1.O=C=C=CCS
  N=C1CCOC1C(O)=C=CCS   Ea = 20.7 ± 0.8 kcal/mol   reaction energy -23.4 ± 0.8 kcal/mol  (addition)
  N[C@@]12CCO[C@@H]1/C(=C/CS)[C]O2   Ea = 23.1 ± 0.9 kcal/mol   reaction energy -11.1 ± 0.9 kcal/mol  ([3+2] cycloaddition)
  NC1(C(=O)C#CCS)CCOC1   Ea = 24.1 ± 0.8 kcal/mol   reaction energy -25.0 ± 0.8 kcal/mol  (addition)
  N=C1CCOC1C(=O)/C=C/CS   Ea = 26.2 ± 0.9 kcal/mol   reaction energy -47.7 ± 0.8 kcal/mol  (addition)

* * *

CC#CCOC(=O)/C=C\N
  CC#CCO.N=CC=C=O   Ea = 40.0 ± 0.7 kcal/mol   reaction energy 44.0 ± 0.7 kcal/mol
  CC1=C=COC(=O)CC1N   Ea = 67.7 ± 0.8 kcal/mol   reaction energy 11.7 ± 0.7 kcal/mol
  CC#CCO.NC=C=C=O   Ea = 83.5 ± 0.7 kcal/mol   reaction energy 50.9 ± 0.7 kcal/mol

* * *

CC(=S)C(C)(O)S
  CC(=S)C(C)=S.O   Ea = 34.6 ± 0.5 kcal/mol   reaction energy 12.8 ± 0.5 kcal/mol  (loss of water)
  CC(=O)C(C)=S.S   Ea = 46.0 ± 0.5 kcal/mol   reaction energy 11.0 ± 0.5 kcal/mol  (loss of hydrogen sulfide)
  C=C(S)C(C)(O)S   Ea = 64.2 ± 0.5 kcal/mol   reaction energy 6.6 ± 0.5 kcal/mol  ([1,3] hydrogen shift)
  CC(=S)C(O)CS   Ea = 77.5 ± 2.1 kcal/mol   reaction energy 2.1 ± 0.5 kcal/mol

* * *

N#CON1CN2SC12
  O=C=NSN1C=NC1   Ea = 14.3 ± 0.6 kcal/mol   reaction energy -67.1 ± 0.6 kcal/mol

* * *

CCC([SiH3])(S)CCO
  CCC(CCO)[SiH2]S   Ea = 58.8 ± 0.6 kcal/mol   reaction energy -26.2 ± 0.6 kcal/mol
  CC/C([SiH3])=C\CO.S   Ea = 66.3 ± 0.6 kcal/mol   reaction energy 19.4 ± 0.6 kcal/mol  (loss of hydrogen sulfide)
  C=CC([SiH3])(S)CC.O   Ea = 69.5 ± 0.6 kcal/mol   reaction energy 10.4 ± 0.6 kcal/mol  (loss of water)
  CCC(=[SiH2])CCO.S   Ea = 71.2 ± 2.1 kcal/mol   reaction energy 39.0 ± 0.6 kcal/mol  (loss of hydrogen sulfide)
  CCC([SiH3])=S.CCO   Ea = 75.2 ± 0.6 kcal/mol   reaction energy 19.5 ± 0.6 kcal/mol  (loss of ethanol)
  CC.OCCC([SiH3])=S   Ea = 77.0 ± 0.6 kcal/mol   reaction energy 19.1 ± 0.6 kcal/mol  (loss of ethane)

* * *

CNC(=O)OCCN
  CNC1(O)NCCO1   Ea = 51.2 ± 0.6 kcal/mol   reaction energy 16.4 ± 0.6 kcal/mol
  C/N=C(/O)OCCN   Ea = 51.2 ± 0.6 kcal/mol   reaction energy 21.4 ± 0.6 kcal/mol  ([1,3] hydrogen shift)
  CNC(=O)NCCO   Ea = 52.3 ± 0.6 kcal/mol   reaction energy -0.2 ± 0.6 kcal/mol
  CN.O=C1NCCO1   Ea = 55.2 ± 0.6 kcal/mol   reaction energy 11.2 ± 0.6 kcal/mol  (loss of methylamine)
  CN=C=O.NCCO   Ea = 55.4 ± 0.6 kcal/mol   reaction energy 23.9 ± 0.6 kcal/mol
  C=CN.CNC(=O)O   Ea = 73.4 ± 0.6 kcal/mol   reaction energy 9.8 ± 0.6 kcal/mol
  C=COC(=O)NC.N   Ea = 74.2 ± 0.6 kcal/mol   reaction energy 17.8 ± 0.6 kcal/mol  (loss of ammonia)